Calculated reactions (gas phase, electronic energies; relative to separate molecules; closed-shell steps only; machine-learned potential, ±2 kJ/mol)

C=NC[C:1](C)=[CH2:2].N[NH2:3]>>C=NC[C:1](C)([CH3:2])[NH:3]N
broken N3–H4; formed C1–N3, C2–H4
activation energy 229 kJ/mol


CC(C)(C)/[CH:1]=[N:2]/C.N[NH2:3]>>CC(C)(C)[CH:1]([NH:2]C)[NH:3]N
broken N3–H4; formed C1–N3, N2–H4
activation energy 325 kJ/mol

C/N=[CH:1]/[C:2](C)(C)C.N[NH2:3]>>C/N=[CH:1]/[NH:3]N.C[CH:2](C)C
broken C1–C2, N3–H4; formed C1–N3, C2–H4
activation energy 332 kJ/mol


C/N=C/[C:1](N)=[O:2].N[NH2:3]>>C/N=C/[C:1](N)([OH:2])[NH:3]N
broken N3–H4; formed C1–N3, O2–H4
activation energy 149 kJ/mol

C/N=[CH:1]/[C:2](N)=[O:3].N[NH2:4]>>C/N=[CH:1]/[NH:4]N.N[C:2][OH:3]
broken C1–C2, N4–H5; formed C1–N4, O3–H5
activation energy 207 kJ/mol